Computed activation energies (gas phase, electronic energies; closed-shell steps only)

CC1(C)SNC12C=CC2

| product | barrier (eV) | kind |
|---|---|---|
| C=C/C=C1\NSC1(C)C | 1.70 ± 0.03 | ring opening |
| CC(C)=S.N=C1C=CC1 | 2.31 ± 0.09 | retro-[2+2] cycloaddition |
| C=C(C)SNC1=CCC1 | 2.36 ± 0.03 |  |
| CC1(C)SC=CCC1=N | 2.56 ± 0.09 |  |

* * *

CPC(S)(NO)OC(C)=O

| product | barrier (eV) | kind |
|---|---|---|
| CC(=O)O.CP/C(S)=[NH+]\[O-] | 0.71 ± 0.03 | loss of acetic acid |
| CC(=O)O.CPC(=S)NO | 1.04 ± 0.03 | loss of acetic acid |
| CPC([S-])([NH2+]O)OC(C)=O | 1.47 ± 0.03 | [1,3] hydrogen shift |
| CPNC(O)(S)OC(C)=O | 2.63 ± 0.03 |  |

* * *

CCN1CCOCC1

| product | barrier (eV) | kind |
|---|---|---|
| C=CN(CC)CCO | 3.87 ± 0.02 |  |
| CCN1CCOC1C | 3.90 ± 0.02 |  |
| CCN(CC)CC=O | 4.08 ± 0.09 |  |

* * *

CP(C)CC#CCCO

| product | barrier (eV) | kind |
|---|---|---|
| C=C=CCCO.C=PC | 2.14 ± 0.03 |  |
| C=C=CCP(C)C.C=O | 2.21 ± 0.03 | loss of formaldehyde |
| C=CC#CCP(C)C.O | 3.01 ± 0.03 | loss of water |
| CP(C)CC1=CCCO1 | 3.49 ± 0.03 |  |